Calculated barriers (electronic energies, gas phase; relative to separate molecules; closed-shell steps only; from a machine-learned potential)

CC[C@@](NO)(OC)[C@@H](C)Br

| product | barrier (kcal/mol) |
|---|---|
| CC/C(=[NH+]/[O-])C(C)Br.CO | 34.2 ± 0.7 |
| C=CC(CC)([NH2+]O)OC.[Br-] | 54.0 ± 0.7 |
| CCN[C@@](O)(OC)[C@@H](C)Br | 78.4 ± 0.7 |


CO[C@@]1([C@@H](C)F)CO1

| product | barrier (kcal/mol) |
|---|---|
| CO/C(CO)=C(\C)F | 58.5 ± 0.6 |
| CO[C@@H](C=O)[C@@H](C)F | 61.4 ± 2.1 |


CC(C)(N)OS.COC1(C)NN1

| product | barrier (kcal/mol) |
|---|---|
| CC(C)(N)O.CC1=NN1.COS | 71.6 ± 0.8 |